[R]CN=C with dimethylamine (addition): computed barriers for 5 substituents R (electronic energies, gas phase; relative to separate molecules; lowest routes found; ±0.03 eV)

R = dimethylamino: C=NCN(C)C.CNC → CN(C)CNCN(C)C

| R | barrier (eV) | reaction energy (eV) |
|---|---|---|
| dimethylamino | 1.46 | -0.80 |
| 2-thienyl | 1.60 | -0.85 |
| phenyl | 1.62 | -0.81 |
| cyclobutyl | 1.68 | -0.75 |
| H | 1.72 | -0.77 |